Calculated start, saddle point and product (gas phase, no zero-point energy; from a machine-learned potential, ±0.7 kcal/mol)

CC(P)C(=O)C(=O)OCO → C=O.CC(P)C(=O)C(=O)O (loss of formaldehyde)

Start (Å)
C -0.78 -2.65 -0.90
C 0.03 -1.40 -0.61
P 1.46 -1.64 0.58
C -0.82 -0.31 -0.03
O -1.92 -0.47 0.44
C -0.20 1.10 -0.09
O 0.58 1.43 -0.96
O -0.65 1.89 0.87
C -0.14 3.24 0.80
O 1.22 3.30 1.05
H -1.58 -2.44 -1.62
H -1.24 -3.03 0.01
H -0.14 -3.43 -1.31
H 0.50 -1.00 -1.51
H 2.03 -2.73 -0.12
H 0.76 -2.47 1.49
H -0.40 3.63 -0.18
H -0.65 3.77 1.59
H 1.67 2.96 0.27

Saddle point (Å), 24.8 kcal/mol above the start
C -0.67 -2.63 -0.98
C 0.08 -1.39 -0.53
P 1.39 -1.69 0.79
C -0.84 -0.34 0.03
O -1.96 -0.55 0.40
C -0.27 1.10 0.11
O 0.69 1.38 -0.67
O -0.81 1.89 0.91
C -0.01 3.56 0.77
O 1.22 3.34 0.53
H -1.40 -2.38 -1.75
H -1.22 -3.07 -0.14
H 0.02 -3.37 -1.37
H 0.64 -0.93 -1.35
H 2.08 -2.69 0.06
H 0.63 -2.62 1.53
H -0.69 3.81 -0.05
H -0.29 3.93 1.75
H 1.11 2.40 -0.28

Product (Å), 7.8 kcal/mol from the start
C -0.60 -2.75 -1.25
C 0.03 -1.52 -0.61
P 1.12 -1.88 0.88
C -1.00 -0.53 -0.15
O -2.17 -0.79 -0.02
C -0.52 0.89 0.20
O 0.55 1.25 -0.50
O -1.08 1.58 1.01
C 0.47 4.31 1.09
O 1.20 3.79 0.27
H -1.20 -2.46 -2.11
H -1.25 -3.26 -0.54
H 0.17 -3.44 -1.57
H 0.70 -1.00 -1.30
H 1.93 -2.83 0.22
H 0.27 -2.86 1.45
H -0.40 3.78 1.49
H 0.68 5.32 1.44
H 0.80 2.16 -0.24

Bond lengths, start to saddle to product (Å; atoms in order): O8-C9 1.45, 1.86, 3.14; O10-H19 0.96, 1.25, 1.75; O7-H19 2.24, 1.17, 0.99